[R]C=CSC(F)C=C: calculated barriers against R (gas phase, electronic energies; products apart; closed-shell steps only; lowest routes found; machine-learned potential)

R = 2-thienyl: C=CC(F)S/C=C/c1cccs1 → C=C=CF.S=CCc1cccs1

barrier, reaction energy (kcal/mol)
- carboxymethyl  62.9 ± 0.8  +37.9 ± 0.8
- H  63.7 ± 0.5  +36.2 ± 0.5
- 4-chlorophenyl  64.6 ± 1.0  +41.2 ± 1.0
- mercapto  65.0 ± 0.6  +38.6 ± 0.6
- 2-thienyl  66.0 ± 0.8  +42.9 ± 0.8